Easiest reactions found, calculated (gas phase, electronic energies; reactants and products apart; from a machine-learned potential)

Reactions of C[C@@H]1CCSO[C@@H]1N
  CC(C=N)CCSO   reaction energy 14.2 ± 0.6 kcal/mol; Ea = 51.2 ± 0.6 kcal/mol
  CC(C=O)CC=S.N   reaction energy 14.5 ± 0.6 kcal/mol; Ea = 60.2 ± 0.6 kcal/mol  (loss of ammonia)
  CC(C=O)CCSN   reaction energy 5.3 ± 0.6 kcal/mol; Ea = 60.5 ± 2.1 kcal/mol
  C[C@H](CC=S)[C@@H](N)O   reaction energy 3.5 ± 0.6 kcal/mol; Ea = 69.0 ± 0.6 kcal/mol
  CC(CCS)C(N)=O   reaction energy -22.4 ± 0.6 kcal/mol; Ea = 69.9 ± 2.1 kcal/mol
  CCCCSOC=N   reaction energy 14.0 ± 0.6 kcal/mol; Ea = 103.5 ± 0.6 kcal/mol

Reactions of C#[N+][O-].CC(=O)C1CN1
  CC(=O)[C@@H]1N[C@H]1/C=N\O   reaction energy -36.0 ± 0.7 kcal/mol; Ea = 43.6 ± 0.6 kcal/mol  (addition)
  C/C=N\OC(=O)C1CN1   reaction energy -37.9 ± 0.6 kcal/mol; Ea = 69.6 ± 0.6 kcal/mol